Isomers, calculated energies in kcal/mol (gas phase, no zero-point energy; best shapes found; ±0.5 kcal/mol)

isomer,energy
C=C1BCC(C)C1,0.0
C=CCBC(=C)C,15.7
C[C@@H]1CB2C[C@H]2C1,23.2
BC(=C)CC(=C)C,23.5
BCC(C)C=C=C,35.2